Ring closure (ring of 6): 6 computed examples (gas phase, electronic energies; closed-shell steps only; from a machine-learned potential, ±0.6 kcal/mol)

(reaction energy, barrier; kcal/mol)
C=C1CB1[Si](C)(F)NN → C[Si]1(F)N[NH2+]CC2=[B-]1C2: +25.4, 30.9
C#CCCS(=O)[O-] → O=S1CC[C-]=CO1: +35.6, 36.3
C#CC=C=C=N → C1=CC#CNC=1: +25.9, 43.9
O=S([O-])Cc1cccs1 → O=S1CC2=C[CH-]C(O1)S2: +68.9, 73.3
O=S([O-])Cc1ccco1 → O=S1CC2=C[CH-]C(O2)O1: +65.9, 67.1
C=N/N=C1\N=CCCC1=O → O=C1CCC2CN=NC1=N2: +41.3, 58.0